Easiest reactions found, calculated (gas phase, no zero-point energy; products apart; closed-shell steps only; from a machine-learned potential, ±0.5 kcal/mol)

Reactant: NC1C=NCNC1
Product: C=N.C=N/C=C/N
Barrier: 56.0 kcal/mol
Reaction energy: 33.8 kcal/mol

Reactant: NC1C=NCNC1
Product: C=NCC(N)C=N
Barrier: 70.1 kcal/mol
Reaction energy: 11.6 kcal/mol

Reactant: NC1C=NCNC1
Product: C=NCN/C=C/N
Barrier: 70.7 kcal/mol
Reaction energy: 20.1 kcal/mol

Reactant: NC1C=NCNC1
Product: C1=CNCN=C1.N
Barrier: 74.9 kcal/mol
Reaction energy: 6.1 kcal/mol

Reactant: NC1C=NCNC1
Product: C1NC[C@H]2N[C@H]2N1
Barrier: 75.8 kcal/mol
Reaction energy: 13.7 kcal/mol

Reactant: NC1C=NCNC1
Product: [C-]#[N+]CNCC=N.[H][H]
Barrier: 92.8 kcal/mol
Reaction energy: 49.2 kcal/mol

Reactant: NC1C=NCNC1
Product: CNC/N=C\C=N
Barrier: 107.3 kcal/mol
Reaction energy: 18.4 kcal/mol